Computed barriers for different R in [R]COP(=O)(O)O ([1,3] hydrogen shift) (electronic energies, gas phase; lowest routes found; from a machine-learned potential, ±2 kJ/mol)

R = phenyl: O=P(O)(O)OCc1ccccc1 → O=P([O-])([OH2+])OCc1ccccc1

| R | barrier (kJ/mol) | reaction energy (kJ/mol) |
|---|---|---|
| dihydroxyboryl | 213 | 144 |
| propargyl | 197 | 140 |
| mercapto | 202 | 130 |
| bromo | 187 | 125 |
| fluoro | 199 | 133 |
| ethyl | 191 | 136 |
| dimethylphosphino | 193 | 125 |
| phenyl | 189 | 125 |
| chloro | 187 | 131 |